Computed reactions, easiest found (gas phase, electronic energies; products apart; closed-shell steps only; ±0.6 kcal/mol)

# C#C[C@H]1COC(=N)[C@]1(C)CF
- C=C=CCOC(=N)C(=C)CF: barrier 62.4 kcal/mol, reaction energy 19.8 kcal/mol
- C/C(CF)=C1\NC=C=CCO1: barrier 70.2 kcal/mol, reaction energy 31.7 kcal/mol
- C#C[C@@H](CO)[C@](C)(C#N)CF: barrier 71.5 kcal/mol, reaction energy 7.6 kcal/mol

# C=NP1[C@H](O)C[C@@H](C=O)[C@H]1C
- C=[NH+][P-][C@H](C)[C@H](C=O)CC=O: barrier 34.2 kcal/mol, reaction energy 25.0 kcal/mol
- C=NP(C=O)[C@H](C)[C@@H](C)C=O: barrier 90.1 kcal/mol, reaction energy 12.1 kcal/mol

# C=C=CC(N)=C=CN
- C=C/C=C(/N)C#CN: barrier 35.4 kcal/mol, reaction energy -13.3 kcal/mol
- C=C1C=C(N)[C-]=C[NH2+]1: barrier 40.3 kcal/mol, reaction energy 18.3 kcal/mol
- C=C=CC([NH-])=C=C[NH3+]: barrier 42.8 kcal/mol, reaction energy 41.3 kcal/mol
- C#CCC(N)C#CN: barrier 45.6 kcal/mol, reaction energy 10.5 kcal/mol
- C=C=C/C(N)=C\C=N: barrier 46.4 kcal/mol, reaction energy -21.1 kcal/mol
- C=CC1C(N)=C1C=N: barrier 47.5 kcal/mol, reaction energy -0.6 kcal/mol
- C#CC.N=C=C=CN: barrier 63.2 kcal/mol, reaction energy 24.9 kcal/mol